Computed reactant, transition state and product (electronic energies, gas phase; ±0.6 kcal/mol)

C/N=C1/CC(SC)O1 → C=CSC.CN=C=O (retro-[2+2] cycloaddition)

17
reactant, positions in Å
C 0.27 -2.32 -1.55
N -0.45 -1.92 -0.35
C 0.01 -0.94 0.28
C -0.35 -0.18 1.53
C 0.87 0.68 1.17
S 0.68 2.41 0.81
C -0.72 2.35 -0.33
O 1.12 -0.15 -0.01
H 0.27 -1.52 -2.29
H 1.31 -2.56 -1.33
H -0.21 -3.19 -1.98
H -0.25 -0.76 2.44
H -1.32 0.32 1.50
H 1.71 0.61 1.86
H -1.65 2.13 0.19
H -0.79 3.34 -0.78
H -0.53 1.62 -1.11

17
transition state, 38.2 kcal/mol above the reactant
C 0.55 -2.73 -1.37
N -0.05 -2.08 -0.21
C 0.16 -0.82 -0.14
C -0.42 -0.12 1.14
C 0.63 0.87 1.35
S 0.67 2.46 0.96
C -0.84 2.71 0.01
O 0.78 0.02 -0.87
H 0.58 -2.08 -2.25
H 1.58 -3.03 -1.15
H -0.02 -3.63 -1.61
H -0.50 -0.82 1.97
H -1.39 0.33 0.91
H 1.54 0.55 1.85
H -1.71 2.56 0.64
H -0.80 3.73 -0.34
H -0.80 2.00 -0.81

17
product, -5.8 kcal/mol relative to the reactant
C 0.76 -3.13 -1.72
N 0.50 -1.83 -1.15
C 0.30 -0.71 -1.54
C -0.62 0.12 1.62
C 0.39 0.92 1.97
S 0.68 2.58 1.51
C -0.74 2.90 0.45
O 0.09 0.41 -1.80
H 0.76 -3.09 -2.81
H 1.73 -3.48 -1.38
H 0.00 -3.83 -1.38
H -0.65 -0.89 1.99
H -1.41 0.44 0.95
H 1.17 0.56 2.63
H -1.66 2.78 1.01
H -0.64 3.94 0.13
H -0.72 2.25 -0.42

Changing bonds at start, saddle and product (Å; atoms numbered as listed): C3–C4 1.50, 1.58, 3.39; C5–O8 1.47, 2.38, 3.82